Substituent effects on [R]C=O with methanethiol, computed (gas phase, no zero-point energy; relative to separate molecules; closed-shell steps only; lowest routes found; ±0.5 kcal/mol)

R = dimethylamino: CN(C)C=O.CS → COC(S)N(C)C

| R | barrier (kcal/mol) | reaction energy (kcal/mol) |
|---|---|---|
| methylsulfinyl | 62.6 | -8.0 |
| dihydroxyboryl | 66.1 | -10.6 |
| H | 67.5 | -9.9 |
| aminomethyl | 72.0 | -6.6 |
| methyl | 73.1 | -5.3 |
| dimethylamino | 76.6 | 13.7 |